Calculated reaction energies (gas phase, no zero-point energy; products apart; from a machine-learned potential)

# CC#CCN(C=N)NO
- CC#CC/N=C/N.N=O: ΔE = +56 ± 9 kJ/mol
- C=C=C(C)N/C=N/NO: ΔE = +11 ± 3 kJ/mol  ([3,3] sigmatropic shift)
- CC#CC/N=C\N.N=O: ΔE = +55 ± 9 kJ/mol
- C=C=C(C)N/C=N\NO: ΔE = -1 ± 3 kJ/mol  ([3,3] sigmatropic shift)
- CC#CCNC=N.N=O: ΔE = +51 ± 3 kJ/mol


# C=CN(CO)O[SiH2]C
- C/C=[N+](/CO)[SiH](C)[O-]: ΔE = -214 ± 2 kJ/mol
- C/C=N/O[SiH2]C.C=O: ΔE = +36 ± 2 kJ/mol  (loss of formaldehyde)
- C/C=N\O[SiH2]C.C=O: ΔE = +37 ± 2 kJ/mol  (loss of formaldehyde)
- C=CN(CO)[SiH](C)O: ΔE = -286 ± 2 kJ/mol
- C=CN(CO)[SiH2]OC: ΔE = -175 ± 2 kJ/mol
- C[SiH2]OC1CN1CO: ΔE = -81 ± 2 kJ/mol
- C=C/N=C/O.C[SiH2]O: ΔE = -138 ± 2 kJ/mol
- C=C/N=C\O.C[SiH2]O: ΔE = -126 ± 2 kJ/mol
- C=C=NCO.C[SiH2]O: ΔE = -56 ± 2 kJ/mol